Calculated relative energies of isomers, kcal/mol (electronic energies, gas phase; best shapes found)

| isomer | energy |
|---|---|
| F[BH2-]C1=[S+]CCO1 | 0.0 |
| O=C(F)[BH2-][S+]1CC1 | 7.7 ± 0.6 |
| FC12[BH2-][S+]1CCO2 | 19.5 ± 0.5 |

---

| isomer | energy |
|---|---|
| N#CC1NC(=S)CO1 | 0.0 |
| C=C(S)NC(=O)C#N | 0.0 |
| N#CC1N=C(S)CO1 | 5.2 ± 0.6 |
| N#C/C=N/C(=S)CO | 15.0 ± 0.6 |
| N#CC1NC(S)=CO1 | 16.3 ± 0.6 |
| N#C/C=N\C(=S)CO | 17.9 ± 0.6 |
| N#C[C-]1[NH+]=C(S)CO1 | 42.0 ± 0.6 |
| N=C1COC=C=NS1 | 55.3 ± 0.6 |

---

| isomer | energy |
|---|---|
| C=C/C=C/CCC#N | 0.0 |
| C/C=C\C=C/CC#N | 1.1 ± 0.6 |
| C=C/C=C/CC=C=N | 27.1 ± 0.6 |
| C=C=NC(C=C)C=C | 36.4 ± 0.6 |

---

| isomer | energy |
|---|---|
| C=C(C)C(=O)CC(F)F | 0.0 |
| C[C@H]1C[C@@H](C(F)F)C1=O | 4.6 ± 0.6 |
| O=C(CC(F)F)C1CC1 | 6.7 ± 0.6 |
| C=C(C)/C(O)=C\C(F)F | 11.8 ± 0.6 |
| CC1=C(CC(F)F)OC1 | 26.6 ± 0.6 |

---

| isomer | energy |
|---|---|
| CC(=O)C(C)(C)C | 0.0 |
| CC(C)(C)CC=O | 6.5 ± 0.3 |
| CC(C)(C)/C=C/O | 14.5 ± 0.3 |
| CC1(C)CC(O)C1 | 18.9 ± 0.3 |
| C=COC(C)(C)C | 21.1 ± 0.3 |

---

| isomer | energy |
|---|---|
| C=C(C)C(=O)CC(C)C | 0.0 |
| C=CCC(=O)CC(C)C | 4.5 ± 0.4 |
| CC(C)CC(=O)C1CC1 | 6.5 ± 0.4 |
| CC(C)/C=C(\O)C1CC1 | 20.6 ± 0.4 |

---

| isomer | energy |
|---|---|
| CSC1CCC(N)=NC1(C)C | 0.0 |
| CSC1CCC(=N)NC1(C)C | 1.5 ± 0.8 |
| CCC(SC)C(C)(C)N=C=N | 20.2 ± 0.8 |
| CS/C=C/CC(N)N=C(C)C | 30.5 ± 0.8 |

---

| isomer | energy |
|---|---|
| CC(=O)S | 0.0 |
| CC(O)=S | 1.9 ± 0.3 |
| C=C(O)S | 19.2 ± 0.3 |

---

| isomer | energy |
|---|---|
| C=CC[N+](=O)[O-] | 0.0 |
| C=CCON=O | 2.3 ± 0.4 |
| C=C/C=[N+](/[O-])O | 7.9 ± 0.4 |

---

| isomer | energy |
|---|---|
| O=C1C[C@H]2CC[C@]1(Br)O2 | 0.0 |
| O=C1CCC[C@H]2O[C@@]12Br | 13.1 ± 0.6 |
| O=C[C@]1(Br)O[C@@H]2C[C@H]1C2 | 27.7 ± 0.6 |
| O=C[C@]1(Br)O[C@@H]2CC[C@@H]21 | 38.3 ± 0.6 |
| O=C=C(Br)OC1CCC1 | 51.1 ± 0.6 |